Computed reactant, transition state and product (gas phase, electronic energies; from a machine-learned potential, ±0.7 kcal/mol)

CC(=O)[C@H]1O[C@@H]1C#N → CC(=O)C(C#N)C=O

13
reactant, positions in Å
C -1.4 0.9 -0.2
O -1.8 -0.4 0.3
C -0.5 -0.3 -0.2
C -2.0 1.3 -1.4
N -2.5 1.6 -2.4
C 0.6 -0.3 0.8
C 1.9 -0.9 0.4
O 0.4 0.2 1.9
H -1.3 1.6 0.6
H -0.3 -0.8 -1.1
H 2.3 -0.4 -0.5
H 2.7 -0.8 1.2
H 1.8 -1.9 0.2

13
transition state, 55.2 kcal/mol above the reactant
C -1.1 1.0 -0.3
O -2.0 -0.6 1.2
C -1.0 -0.3 0.4
C -0.9 1.2 -1.6
N -0.7 1.3 -2.8
C 0.4 -0.5 1.0
C 1.6 -0.5 0.1
O 0.5 -0.6 2.2
H -1.5 1.8 0.3
H -1.0 -1.1 -0.4
H 1.5 0.2 -0.7
H 2.5 -0.3 0.6
H 1.6 -1.6 -0.3

13
product, -20.5 kcal/mol relative to the reactant
C -0.8 0.5 0.1
O -2.4 -1.0 1.1
C -1.6 -0.8 0.2
C -0.7 0.9 -1.3
N -0.6 1.2 -2.4
C 0.6 0.3 0.8
C 1.6 -0.3 -0.1
O 0.7 0.6 1.9
H -1.3 1.3 0.7
H -1.4 -1.5 -0.6
H 1.9 0.4 -0.9
H 2.5 -0.5 0.5
H 1.3 -1.2 -0.6

Bond lengths, start to saddle to product (Å; atoms in order): C1-O2 1.41, 2.32, 2.40; C3-C6 1.51, 1.57, 2.50; C1-C6 2.55, 2.51, 1.55


CS(=O)(=O)C1CO1.C[S-] → CS(=O)[O-].CSCC=O

18
reactant, positions in Å
C -0.4 1.8 0.1
O -1.9 1.8 0.3
C -1.2 0.6 0.2
S -1.4 -0.3 -1.3
C 0.0 -1.3 -1.4
O -1.4 0.6 -2.4
O -2.6 -1.2 -1.2
H 0.1 2.1 1.0
H -0.1 2.2 -0.8
H -1.2 -0.1 1.1
H -0.1 -2.1 -0.6
H 0.9 -0.7 -1.1
H 0.1 -1.7 -2.4
C 1.7 -0.4 1.7
S 2.5 0.5 0.3
H 2.5 -0.8 2.4
H 1.1 -1.2 1.4
H 1.1 0.3 2.3

18
transition state, 8.0 kcal/mol above the reactant
C -0.2 1.7 0.2
O -2.0 1.7 0.2
C -1.2 0.6 0.2
S -1.4 -0.3 -1.4
C -0.0 -1.5 -1.3
O -1.1 0.6 -2.5
O -2.6 -1.0 -1.3
H 0.0 2.1 1.1
H -0.0 2.2 -0.7
H -1.3 -0.1 1.0
H -0.3 -2.2 -0.5
H 0.9 -0.9 -1.1
H -0.0 -2.0 -2.2
C 1.8 -0.2 1.7
S 2.2 0.8 0.2
H 2.7 -0.6 2.2
H 1.3 -1.1 1.4
H 1.2 0.3 2.4

18
product, -34.1 kcal/mol relative to the reactant
C -0.2 1.3 0.6
O -1.8 0.9 2.3
C -1.2 0.5 1.3
S -1.2 -1.1 -2.2
C 0.2 -2.2 -2.8
O -0.5 0.2 -2.2
O -2.1 -1.3 -3.3
H -0.3 2.4 0.8
H -0.2 1.1 -0.5
H -1.3 -0.5 0.9
H -0.2 -3.2 -2.9
H 1.0 -2.1 -2.1
H 0.5 -1.8 -3.7
C 1.4 1.2 2.8
S 1.4 0.7 1.1
H 2.3 0.9 3.3
H 0.5 0.8 3.4
H 1.4 2.3 2.9

Bond lengths, start to saddle to product (Å; atoms in order): C1-O2 1.46, 1.78, 2.40; C3-S4 1.78, 1.80, 3.86; C1-S15 3.26, 2.57, 1.81


N#Cc1ccc(C2CO2)cc1.[OH-] → N#Cc1ccc([C-]2CO2)cc1.O (hydrogen transfer between molecules)

20
reactant, positions in Å
C 1.2 2.2 1.3
O 0.3 1.8 2.3
C 0.9 0.8 1.3
C 0.0 0.2 0.4
C 0.4 -1.0 -0.3
C -0.4 -1.6 -1.2
C -1.7 -1.0 -1.5
C -2.5 -1.6 -2.5
N -3.2 -2.1 -3.3
C -2.1 0.2 -0.9
C -1.2 0.8 0.1
H 0.7 2.8 0.5
H 2.2 2.6 1.6
H 1.7 0.1 1.7
H 1.4 -1.4 0.0
H -0.1 -2.5 -1.7
H -3.0 0.6 -1.1
H -1.5 1.7 0.6
O 2.9 -1.3 1.1
H 3.6 -1.8 1.4

20
transition state, 7.2 kcal/mol above the reactant
C 1.4 2.1 1.1
O 0.4 1.8 2.1
C 1.0 0.7 1.3
C 0.0 0.2 0.3
C 0.5 -0.9 -0.5
C -0.4 -1.4 -1.5
C -1.7 -1.0 -1.6
C -2.5 -1.6 -2.6
N -3.3 -2.0 -3.4
C -2.1 0.0 -0.8
C -1.3 0.6 0.1
H 1.0 2.7 0.2
H 2.3 2.5 1.5
H 1.9 -0.1 1.7
H 1.5 -1.2 -0.4
H -0.0 -2.2 -2.1
H -3.2 0.4 -0.9
H -1.6 1.4 0.8
O 2.9 -0.9 1.9
H 2.7 -1.3 2.8

20
product, 1.6 kcal/mol relative to the reactant
C 1.7 2.0 0.9
O 0.5 2.1 1.7
C 1.0 0.8 1.1
C 0.1 0.3 0.1
C 0.5 -0.6 -0.9
C -0.3 -1.2 -1.8
C -1.7 -1.0 -1.7
C -2.6 -1.7 -2.6
N -3.4 -2.2 -3.3
C -2.2 -0.2 -0.7
C -1.3 0.5 0.2
H 1.6 2.6 -0.1
H 2.6 2.2 1.4
H 2.0 -0.3 2.2
H 1.6 -0.8 -1.0
H 0.0 -1.9 -2.5
H -3.3 0.0 -0.6
H -1.7 1.1 1.0
O 2.6 -0.8 2.8
H 1.9 -1.1 3.5

Bond lengths, start to saddle to product (Å; atoms in order): C3-H14 1.09, 1.35, 1.89; H14-O19 1.94, 1.26, 1.00